Substituent effects on [R]CCl with ozone (addition), computed (gas phase, electronic energies; relative to separate molecules; lowest routes found)

R = silyl: O=[O+][O-].[SiH3]CCl → OOOC([SiH3])Cl

| R | barrier (kcal/mol) | reaction energy (kcal/mol) |
|---|---|---|
| silyl | 24.9 ± 2.0 | -43.8 ± 0.4 |
| vinyl | 21.0 ± 2.7 | -44.8 ± 1.8 |
| trifluoromethoxy | 28.3 ± 2.1 | -45.0 ± 0.8 |
| H | 28.5 ± 2.0 | -44.1 ± 0.3 |
| aminomethyl | 24.8 ± 2.1 | -49.3 ± 0.5 |
| difluoromethyl | 30.1 ± 2.1 | -41.7 ± 0.6 |
| cyano | 27.1 ± 2.1 | -40.2 ± 0.6 |
| acetamido | 26.9 ± 2.1 | -49.0 ± 0.6 |
| methylsulfonyl | 28.5 ± 2.1 | -39.6 ± 0.6 |
| amino | 20.4 ± 2.0 | -45.9 ± 0.4 |
| oxiranyl | 26.5 ± 2.1 | -44.9 ± 0.6 |